Computed activation energies (gas phase, electronic energies; from a machine-learned potential, ±0.7 kcal/mol)

CCC(Cl)(CC)/C(Br)=N/O

| product | barrier (kcal/mol) |
|---|---|
| Br.CCC(Cl)(C#[N+][O-])CC | 36 |
| C/C=C(CC)/C(Br)=N/O.Cl | 57 |
| CCC(CC)=C(Br)N=O.Cl | 57 |
| CCC(Cl)(CC)/C(Br)=[NH+]/[O-] | 60 |
| CCC(Br)(CC)/C(Cl)=N\O | 62 |